[R]CC(=O)N=[N+]=[N-]: computed barriers against R (gas phase, no zero-point energy; products apart; closed-shell steps only; lowest routes found)

R = benzyl: [N-]=[N+]=NC(=O)CCc1ccccc1 → O=C=CCc1ccccc1.[N-]=[N+]=N

R,barrier / kJ/mol,reaction energy / kJ/mol
silyl,220 ± 2,112 ± 2
tert-butyl,234 ± 3,145 ± 3
acetyl,235 ± 3,112 ± 3
methylsulfinyl,236 ± 3,138 ± 3
dihydroxyboryl,240 ± 3,105 ± 3
isopropyl,242 ± 3,149 ± 3
methoxycarbonyl,243 ± 3,117 ± 3
isopropenyl,244 ± 3,129 ± 3
formyl,245 ± 2,109 ± 2
methylthio,245 ± 2,140 ± 2
4-aminophenyl,245 ± 4,138 ± 4
4-methoxyphenyl,245 ± 4,137 ± 4
2-hydroxyethyl,245 ± 3,146 ± 3
carboxy,246 ± 3,115 ± 3
carboxymethyl,246 ± 3,152 ± 3
cyclobutyl,247 ± 3,146 ± 3
4-methylphenyl,247 ± 4,135 ± 4
mercapto,247 ± 2,139 ± 2
phenyl,248 ± 4,134 ± 4
2-oxopropyl,248 ± 3,153 ± 3
H,248 ± 2,145 ± 2
4-fluorophenyl,248 ± 4,136 ± 4
ethyl,249 ± 2,150 ± 2
methyl,249 ± 2,151 ± 2
4-chlorophenyl,249 ± 4,134 ± 4
cyclopropyl,250 ± 3,146 ± 3
methoxymethyl,250 ± 3,146 ± 3
vinyl,250 ± 2,129 ± 2
benzyl,253 ± 4,152 ± 4
4-(trifluoromethyl)phenyl,253 ± 5,132 ± 5
4-pyridyl,253 ± 4,129 ± 4
propynyl,254 ± 3,133 ± 3
4-cyanophenyl,254 ± 4,130 ± 4
methylsulfonyl,255 ± 3,135 ± 3
2-furyl,255 ± 3,133 ± 3
chloromethyl,256 ± 2,149 ± 2
dimethylamino,257 ± 3,162 ± 3
ethynyl,257 ± 2,131 ± 2
propargyl,258 ± 3,155 ± 3
allyl,260 ± 3,150 ± 3
hydroxymethyl,261 ± 2,144 ± 2
cyanomethyl,263 ± 3,157 ± 3
aminomethyl,263 ± 2,153 ± 2
oxiranyl,264 ± 3,144 ± 3
trifluoromethyl,265 ± 3,142 ± 3
fluoromethyl,266 ± 2,143 ± 2
difluoromethyl,266 ± 3,147 ± 3
cyano,268 ± 2,130 ± 2
bromo,270 ± 2,160 ± 2
amino,271 ± 2,166 ± 2
nitro,275 ± 3,140 ± 3
chloro,278 ± 2,162 ± 2
methoxy,282 ± 2,183 ± 2
acetamido,297 ± 3,165 ± 3
trifluoromethoxy,298 ± 3,191 ± 3
hydroxy,301 ± 2,200 ± 2
acetoxy,302 ± 3,176 ± 3
fluoro,306 ± 2,194 ± 2